Computed reactions and their energies (electronic energies, gas phase; products apart; closed-shell steps only; machine-learned potential, ±0.6 kcal/mol)

Reactions of CN1CCNC(C)(N)S1
→ C/C(N)=N/CCN(C)S: energy change 5.7 kcal/mol
→ CC(=N)NCC[NH+](C)[S-]: energy change 9.4 kcal/mol
→ CC1=NCCN(C)S1.N: energy change 6.1 kcal/mol  (loss of ammonia)
→ CC(=N)NCCN(C)S: energy change 2.1 kcal/mol
→ CC(=N)SN(C)CCN: energy change 5.5 kcal/mol
→ CN1CCNC(N)CS1: energy change 5.7 kcal/mol
→ C.CN1CCN=C(N)S1: energy change 7.0 kcal/mol  (loss of methane)


Reactions of CC1(N)CCC[SiH2]1
→ C[C@@H]1CCC[Si@@H]1N: energy change -28.3 kcal/mol
→ C=C1CCC[SiH2]1.N: energy change 14.6 kcal/mol  (loss of ammonia)
→ CC1=CCC[SiH2]1.N: energy change 9.4 kcal/mol  (loss of ammonia)
→ C.N=C1CCC[SiH2]1: energy change 16.0 kcal/mol  (loss of methane)
→ CCC[SiH2]C(C)=N: energy change 8.8 kcal/mol


Reactions of C=C(/N=N/P)C(C)O
→ C=C=NNP.CC=O: energy change 21.6 kcal/mol  (loss of acetaldehyde)
→ C=C(NN=P)C(C)O: energy change -5.0 kcal/mol  ([1,3] hydrogen shift)
→ C=C([N-][NH+]=P)C(C)O: energy change 4.5 kcal/mol  ([1,2] hydrogen shift)
→ C=C(C(C)O)N1NP1: energy change 1.2 kcal/mol
→ C=CC(=C)/N=N/P.O: energy change 15.4 kcal/mol  (loss of water)
→ C=C/N=N/P.CC=O: energy change 16.1 kcal/mol  (loss of acetaldehyde)


Reactions of O[C@@H]1[C@@H]2[C@H](Cl)[C@]21Cl
→ O/C=C(Cl)/C=C\Cl: energy change -34.1 kcal/mol
→ O[C@H]1C(Cl)=C[C@H]1Cl: energy change -26.0 kcal/mol
→ O/C=C\C(Cl)=C\Cl: energy change -34.9 kcal/mol
→ Cl.O=CC1=CC1Cl: energy change 8.1 kcal/mol  (loss of hydrogen chloride)
→ O/C=C(Cl)\C=C\Cl: energy change -33.1 kcal/mol